Calculated reaction energies (gas phase, no zero-point energy; reactants and products apart)

product, reaction energy (kJ/mol)

**C=COCNO.NC(=S)C(=O)F**
CC(OCNO)SC(=N)C(=O)F	-54 ± 4  (addition)
CC(NC(=S)C(=O)F)OCNO	-103 ± 4  (addition)
N=C(SCCOCNO)C(=O)F	-45 ± 4  (addition)
C=COCNOC(O)(F)C(N)=S	-49 ± 4  (addition)
C=COCNOC(=O)C(N)=S.F	-24 ± 4
O=C(F)C(=S)NCCOCNO	-84 ± 4  (addition)

**O=NC1(F)CCNN1**
[O-]NC1(F)CC[NH+]=N1	36 ± 2  ([1,3] hydrogen shift)
N=NCC/C(F)=N\O	-17 ± 2
F.O=NC1=NNCC1	5 ± 2  (loss of hydrogen fluoride)
O[N-]C1(F)CC=[NH+]N1	175 ± 9  ([1,5] hydrogen shift)
F.O=NC1=CCNN1	69 ± 2  (loss of hydrogen fluoride)